Easiest reactions found, calculated (electronic energies, gas phase)

reaction, reaction energy, barrier (kJ/mol)
CN1O/C1=N/N -> CNC(=O)N=N | -298 ± 2 | 50 ± 9